Addition: 14 computed examples (gas phase, electronic energies; relative to separate molecules; closed-shell steps only; from a machine-learned potential, ±0.7 kcal/mol)

(barrier, reaction energy; kcal/mol)
- C=[O+][O-].COCCC(=O)OO → COC/C=C(/OO)OCOO: 17, -18
- C#CC(N)Br.SC1=CCCS1 → C=C([C@@H]1CCSC1=S)[C@H](N)Br: 26, -50
- C=CCOC=N.S=CCCl → N=COCCCS/C=C/Cl: 27, -24
- C=CN(C)C.CC(=O)OO → C=C(OO)OC(C)N(C)C: 30, 13
- CC(=O)OO.CN → CNC(C)(O)OO: 31, -3
- CC(=O)OO.[N-]=[N+]=N → CC(O)(N=[N+]=[N-])OO: 33, 1
- C/N=C(\C)C=O.C=C(CO)CO → C=NC(C)(C=O)C(C)(CO)CO: 35, -19
- CC(=O)NCC(=O)OO.NO → CC(O)(NCC(=O)OO)ON: 35, 1
- C=CCSCO.C=NC(=S)C#N → C=NC(=S)/C=N/C/C=C\SCO: 40, -8
- C=C/C=C/OC.CC(=O)OO → C=C(OO)OC(C)/C=C/OC: 46, 17
- C=CC(=C)C.CC(=O)OO → C=C(OO)OC(C)C(=C)C: 47, 15
- C#N.C=C(C)CC(=O)OO → C=C(C)CC(=O)OOC=N: 53, -7
- C#N.CC(=O)OO → CC(O)(C#N)OO: 58, 0
- CS(=O)(=O)CC(=O)OO.P → CS(=O)(O)(P)CC(=O)OO: 64, 51